Reactions found by calculation (gas phase, electronic energies; products apart; closed-shell steps only; ±0.6 kcal/mol)

CO[SiH2]C([NH2:1])=[O:2] → CO[SiH2]C(=[NH:1])[OH:2] ([1,3] hydrogen shift): broken N1–H3; formed O2–H3; activation energy 44.3 kcal/mol, ΔE = 10.2 kcal/mol

CO[SiH2:1]C(N)=[O:2] → CO/[SiH:1]=C(\N)[OH:2] ([1,3] hydrogen shift): broken Si1–H3; formed O2–H3; activation energy 56.7 kcal/mol, ΔE = 40.3 kcal/mol

CO[SiH2:1]C(=O)[NH2:2] → CO[SiH:1]1C(=O)[NH:2]1.[H:3][H:4] (loss of hydrogen): broken Si1–H3, N2–H4; formed Si1–N2, H3–H4; activation energy 71.4 kcal/mol, ΔE = 35.1 kcal/mol

NC([SiH2][O:2][CH3:1])=[O:3] → [NH2+]=C([SiH2][O-:2])[O:3][CH3:1] ([1,4] shift of a group): broken C1–O2; formed C1–O3; activation energy 73.0 kcal/mol, ΔE = 32.8 kcal/mol

NC(=O)[SiH2:3][O:2][CH3:1] → NC(=O)[SiH3:3].[CH2:1]=[O:2] (loss of formaldehyde): broken C1–H4, O2–Si3; formed Si3–H4; activation energy 80.6 kcal/mol, ΔE = 49.4 kcal/mol

COc1c[cH:3]c(CO[SiH3:1])c[cH:2]1 → COC1=C[CH2:3]C2=C[CH:2]1[SiH2:1]OC2 (rearrangement): broken Si1–H4; formed Si1–C2, C3–H4; activation energy 73.5 kcal/mol, ΔE = 48.5 kcal/mol

[SiH3]OC[c:1]1cc[c:2](O[CH3:3])cc1 → [SiH3]OC[C@H:1]1C=C[C@:2]2(C=C1)O[CH2:3]2 (rearrangement): broken C3–H4; formed C1–H4, C2–C3; activation energy 94.0 kcal/mol, ΔE = 35.2 kcal/mol

O=[C:2]([SiH2:1]OCC(F)(F)F)[OH:3] → FC(F)(F)CO[SiH2:1][OH:3].[O+]#[C-:2] (loss of carbon monoxide): broken Si1–C2, C2–O3; formed Si1–O3; activation energy 29.7 kcal/mol, ΔE = -19.7 kcal/mol

OC([SiH2:1]OCC(F)(F)F)=[O:2] → OC(=[SiH:1]OCC(F)(F)F)[OH:2] ([1,3] hydrogen shift): broken Si1–H3; formed O2–H3; activation energy 67.4 kcal/mol, ΔE = 44.1 kcal/mol

O=C(O)[SiH2]O[CH2:1][C:2](F)(F)[F:3] → O=C(O)[SiH2]O[CH:1]=[C:2](F)F.[FH:3] (loss of hydrogen fluoride): broken C1–H4, C2–F3; formed F3–H4; activation energy 79.2 kcal/mol, ΔE = 33.5 kcal/mol

C=C(C)CO[SiH2:1][C:2](=O)[OH:3] → C=C(C)CO[SiH2:1][OH:3].[O+]#[C-:2] (loss of carbon monoxide): broken Si1–C2, C2–O3; formed Si1–O3; activation energy 30.1 kcal/mol, ΔE = -20.0 kcal/mol

C=C(C)CO[SiH2:1]C(=O)[OH:2] → C=C(C)CO[SiH:1]1C(=O)[O:2]1.[H:3][H:4] (loss of hydrogen): broken Si1–H3, O2–H4; formed Si1–O2, H3–H4; activation energy 59.3 kcal/mol, ΔE = 24.8 kcal/mol

C[C:2](CO[SiH2:1][C:4](O)=[O:5])=[CH2:3] → C[C:2]1([CH3:3])CO[Si@@H:1]2[C@@:4]1(O)[O:5]2 (rearrangement): broken Si1–H6; formed Si1–O5, C2–C4, C3–H6; activation energy 59.6 kcal/mol, ΔE = -2.1 kcal/mol

C=C(C)CO[SiH2:1][C:2](=O)[OH:3] → C=C(C)CO[SiH:1]=[C:2]=O.[OH2:3] (loss of water): broken Si1–H4, C2–O3; formed O3–H4; activation energy 70.4 kcal/mol, ΔE = 43.5 kcal/mol